Easiest reactions found, calculated (gas phase, electronic energies; products apart; closed-shell steps only; from a machine-learned potential)

# CC[C@]1(N)C[SiH2][C@@H]1C

| product | barrier (kcal/mol) | reaction energy (kcal/mol) |
|---|---|---|
| C=C(CC)C(C)[SiH2]N | 47.6 ± 0.6 | -21.1 ± 0.6 |
| C/C=C(/CC)C[SiH2]N | 49.2 ± 0.6 | -22.8 ± 0.6 |
| C=C(N)CC.CC=[SiH2] | 56.0 ± 0.6 | 45.1 ± 0.6 |
| CCC(=N)C(C)[SiH2]C | 62.3 ± 2.1 | -11.6 ± 0.6 |

# S/C=C1\CCCNC1

| product | barrier (kcal/mol) | reaction energy (kcal/mol) |
|---|---|---|
| S=CC1CCCNC1 | 50.0 ± 0.6 | 0.0 ± 0.6 |
| C=C(CS)CCC=N | 59.7 ± 0.6 | 9.6 ± 0.6 |
| C=C(C=S)CNCC | 73.2 ± 0.6 | 16.4 ± 0.6 |
| S=CC1=CNCCC1.[H][H] | 73.3 ± 0.6 | 17.1 ± 0.6 |
| SCC12CCCN1C2 | 75.8 ± 0.6 | 12.0 ± 0.6 |
| C=NC/C(=C/S)CC | 109.3 ± 0.6 | 15.9 ± 0.6 |

# CCCC(C=N)CC

| product | barrier (kcal/mol) | reaction energy (kcal/mol) |
|---|---|---|
| C=C.CCC/C=C/N | 56.7 ± 0.6 | 27.7 ± 0.6 |
| C=CC.CC/C=C/N | 56.9 ± 0.6 | 25.2 ± 0.6 |
| CCC/C(=C\N)CC | 71.4 ± 0.6 | 0.2 ± 0.6 |
| C=N.CC/C=C/CC | 77.1 ± 0.6 | 27.2 ± 0.6 |
| CC[C@H]1CCC[C@@H]1N | 87.7 ± 0.6 | -10.9 ± 0.6 |
| C#N.CCCCCC | 102.4 ± 2.1 | 8.7 ± 0.6 |